Isomers by computed energy, kcal/mol (gas phase, no zero-point energy; best shapes found; machine-learned potential)

O=C1CCOC(O)C1  0.0
C=COCCC(=O)O  3.3 ± 0.3
O=C1CCOCCO1  3.8 ± 0.3
OC1=CCOCCO1  24.9 ± 0.3

C[Si](C)(C)/C=C/OCS(C)(=O)=O  0.0
C=S(=O)(O)CO/C=C/[Si](C)(C)C  48.4 ± 0.8
C[Si](C)(C)/C=C/OC=S(C)(=O)O  49.0 ± 0.8

CC1=CC(=O)OCC1N  0.0
CC1=C[C@@]2(O)N[C@@H]1CO2  23.0 ± 0.6
CC(=C=C=O)C(N)CO  43.5 ± 0.6
C[C@@H](C#CO)[C@H](N)C=O  55.2 ± 0.6
CC1=C=C(O)OCC1N  57.9 ± 0.6

C=C1[C@@H](C)C(=O)OB[C@H]1C  0.0
C=C1C=C(OC)OBC1C  26.5 ± 0.7
C=C1CC(OC)=[O+][BH-]=C1C  50.8 ± 0.7
C=C1CC(OC)=[O+][BH-]2CC21  57.7 ± 0.7

CCC1OCC(=N)O1  0.0
C/C=C\OCC(N)=O  0.4 ± 0.6
C/C=C\OCC(=N)O  12.7 ± 0.6
C=C(N)OC(C)C=O  16.1 ± 0.6
C=C[C@@H]1OC[C@@H](N)O1  16.8 ± 0.6
C/C=C\O/C=C(\N)O  26.0 ± 0.6

C=COC1CCCC1  0.0
C[C@@H]1OC[C@H]2CC[C@H]21  1.5 ± 0.3
C=CCCCOC=C  16.7 ± 0.3
C=COCC1CCC1  19.7 ± 0.3

P/C(S)=C1/C=C(Cl)NCC1  0.0
PC(=S)C1=CC(Cl)NCC1  0.9 ± 0.7
PC(S)C1=CC(Cl)=NCC1  1.8 ± 0.7
P=C(S)C1C=C(Cl)NCC1  4.6 ± 0.7
PC(=S)C1C=C(Cl)NCC1  4.7 ± 0.7

CO/C=C/c1ccco1  0.0
CO/C=C/C=C=CC=O  31.2 ± 0.4
COC=C=C1CC=CO1  34.6 ± 0.4

C=CCCOC1CN=C(C)O1  0.0
C=CCCO/C=C\NC(C)=O  1.8 ± 0.8
C=CCCO/C=C\N=C(/C)O  15.3 ± 0.8

C\C=C/N=C(C)\N=C\OCC  0.0
C=C/C=N\C(C)/N=C/OCC  10.4 ± 0.8
C=C[C]NC(C)/N=C/OCC  41.1 ± 0.8